Computed reactions, easiest found (gas phase, no zero-point energy; reactants and products apart; closed-shell steps only; machine-learned potential)

Start: C=C(CS)N(C)OC(C)C
- C/N=C(\C)CS.CC(C)=O: Ea = 149 ± 3 kJ/mol; ΔE -143 ± 3 kJ/mol  (loss of acetone)
- C=NC(=C)CS.CC(C)O: Ea = 236 ± 9 kJ/mol; ΔE -69 ± 3 kJ/mol

---

Start: C#C/C(O)=C\C
- C=C=C(O)C=C: Ea = 195 ± 1 kJ/mol; ΔE +4 ± 1 kJ/mol  ([1,5] hydrogen shift)
- C#CC(=O)CC: Ea = 258 ± 1 kJ/mol; ΔE -33 ± 1 kJ/mol  ([1,3] hydrogen shift)
- C=C1O/C1=C/C: Ea = 307 ± 1 kJ/mol; ΔE +68 ± 1 kJ/mol
- CC=C=C=CO: Ea = 320 ± 1 kJ/mol; ΔE +34 ± 1 kJ/mol  ([1,3] shift of a group)
- C#CC#CC.O: Ea = 342 ± 1 kJ/mol; ΔE +95 ± 1 kJ/mol  (loss of water)

---

Start: CCN(C=O)[C@@]1(C)C[C@H]1C
- C=C.C[C@@H]1C[C@]1(C)/N=C/O: Ea = 273 ± 3 kJ/mol; ΔE +145 ± 3 kJ/mol  (loss of ethylene)
- CCN(C=O)C(C)=C(C)C: Ea = 287 ± 3 kJ/mol; ΔE -34 ± 3 kJ/mol
- C/C=C\C(C)N(C=O)CC: Ea = 317 ± 3 kJ/mol; ΔE -13 ± 3 kJ/mol
- C=C(CCC)N(C=O)CC: Ea = 322 ± 9 kJ/mol; ΔE -28 ± 3 kJ/mol
- C=CC(C)(C)N(C=O)CC: Ea = 330 ± 3 kJ/mol; ΔE -7 ± 3 kJ/mol
- CC[NH+](C=O)C1(C)[CH-]C1C: Ea = 375 ± 3 kJ/mol; ΔE +371 ± 3 kJ/mol  ([1,3] hydrogen shift)
- CC/N=C\O.CC1=CC1C: Ea = 381 ± 3 kJ/mol; ΔE +248 ± 3 kJ/mol

---

Start: NC1(S)C=CC1.[O-]C1=C[SH+]S1
- NC1(S)C=CC1.O=C1CSS1: Ea = 21 ± 3 kJ/mol; ΔE -176 ± 3 kJ/mol
- [O-]/C(=C\[NH2+]C1(S)C=CC1)SS: Ea = 82 ± 3 kJ/mol; ΔE -115 ± 3 kJ/mol

---

Start: C=C(C)C(C)C(S)=C=O
- C[C@@H]1[C@]2(C)CC(=O)[C@]12S: Ea = 93 ± 3 kJ/mol; ΔE 0 ± 3 kJ/mol
- C[C@@H]1C(C)(C)[C@]12SC2=O: Ea = 152 ± 9 kJ/mol; ΔE +20 ± 3 kJ/mol
- C=C(C)[C@@H](C)[C@@H]1SC1=O: Ea = 190 ± 3 kJ/mol; ΔE -17 ± 3 kJ/mol
- C=C(C)C(C)C(=S)C=O: Ea = 247 ± 9 kJ/mol; ΔE -12 ± 3 kJ/mol  ([1,3] hydrogen shift)
- C=C(C)C(C)C([S-])=C=[OH+]: Ea = 251 ± 9 kJ/mol; ΔE +199 ± 3 kJ/mol  ([1,4] hydrogen shift)

---

Start: NCC[C@@H](CO)[C@H](N)Cl
- Cl.N=CC(CO)CCN: Ea = 93 ± 3 kJ/mol; ΔE +67 ± 3 kJ/mol  (loss of hydrogen chloride)
- C=C[C@@H](CO)[C@H](N)Cl.N: Ea = 302 ± 3 kJ/mol; ΔE +60 ± 3 kJ/mol  (loss of ammonia)
- C=O.NCCCC(N)Cl: Ea = 410 ± 3 kJ/mol; ΔE +81 ± 3 kJ/mol  (loss of formaldehyde)
- N=CCl.NCCCCO: Ea = 454 ± 3 kJ/mol; ΔE +97 ± 3 kJ/mol